Loss of acetaldehyde, calculated (gas phase, electronic energies; products apart; closed-shell steps only; ±0.6 kcal/mol)

(barrier, reaction energy; kcal/mol)
- CCON=C=C=NNC → CC=O.CN/N=C/C#N: 18.4, -64.2
- CC#C[C@@](O)(ON)[C@@H](C)O → CC=C=C(O)ON.CC=O: 55.9, 23.5
- C=C([SiH2]CC)C(C)O → C=C[SiH2]CC.CC=O: 87.5, 14.8
- C=COC(O)NC → CC=O.CNC=O: 23.3, -12.3
- C#C/C(C)=C(/O)OC=C → C#CC(C)=C=O.CC=O: 31.9, 4.2
- C=C[C@@](C)(Br)C[C@@H](C)O → C=CC(C)(C)Br.CC=O: 89.8, 12.3